Isomers by computed energy, kJ/mol (gas phase, no zero-point energy; best shapes found; ±3 kJ/mol)

COCCC(N)=O  0
COCC(O)C=N  114
COC[C@H]1O[C@@H]1N  173

---

CC(=O)CCN  0
CCC(=O)CN  4
CC(O)/C=C\N  46
C[C@H]1O[C@@H]1CN  107
C/C=[O+]\[CH-]CN  299

---

CC(C)(C)C(=O)CCl  0
CC(C)(C)C(Cl)C=O  8
CC(C)(C)/C(Cl)=C/O  24
CC(C)(C)[C@H]1O[C@@H]1Cl  86

---

C=C1CCC(OC)S1  0
CCC(C=C=S)OC  88
C#CSC(CC)OC  152
CCC1OCC[C]S1  186
COC1CCC[C]S1  198

---

C[Si](C)(C)C(O)/C=C/C(=O)O  0
C[Si](C)(C)[C@H]1O[C@@H]1CC(=O)O  43
C=C(O)OC(C=O)[Si](C)(C)C  98
C[Si](C)(C)[C@H]1O[C@@H]1C=C(O)O  125

---

C/C=C(/C)C#CC(C)Cl  0
C=C(Cl)C#CC(C)CC  19
CCC(C)=C=C=C(C)Cl  33

---

C/N=C1\CCC1(N)C(C)C  0
C=C(C(=C)N(C)N)C(C)C  99
C=C([C-](C)[N+](=C)N)C(C)C  216
[CH-]=C(C(=C)C(C)C)[NH+](C)N  363

---

C=CC1=COC(N)C=C1  0
N[C@H]1C=CC2=CC[C@H]2O1  80
N=C/C=C\C1=CCC1O  97
N/C=C/C=C1/C=CC1O  102
C1=C2CC[C@H]2O[C@H]2N[C@@H]12  135
C1=C2C[C@@H]3N[C@@H]3O[C@@H]2C1  148
N[C@@H]1O[C@@H]2C[C@H]3C2=C[C@H]31  328

---

NNC(=O)C(N)C/C=C/Cl  0
N[C@@H]1C[C@@H]2NN[C@@]1(O)[C@@H]2Cl  12
NC/C=C\C(Cl)C(=O)NN  13
NN[C@]1(O)[C@H](N)C=C[C@H]1Cl  34

---

CC/C(C)=C\CO[SiH](O)OC  0
CC[C@](C)(C(C)=O)[Si@@H](O)OC  45
CC[C@](C)(CC=O)[Si@@H](O)OC  69
CC[C@](C)([C@@H]1CO1)[Si@@H](O)OC  165